Calculated reactions, lowest barriers found (gas phase, electronic energies; relative to separate molecules; products apart, ions in contact; closed-shell steps only; machine-learned potential)

CC[C@@H](C)[C@@H]1O[C@H](O)[C@H]1N

| product | barrier (kJ/mol) | reaction energy (kJ/mol) |
|---|---|---|
| CC[C@@H](C)[C@H](O)[C@H](N)C=O | 173 ± 3 | -29 ± 3 |
| CCC(C)/C=C/N.O=CO | 213 ± 3 | -29 ± 3 |
| CCC(C)C=O.N/C=C\O | 253 ± 3 | +43 ± 3 |
| CC[C@@H](C)[C@H](O)[C@@H]1N[C@H]1O | 280 ± 3 | +32 ± 3 |
| CC[C@@H](C)[C@@H](C=N)O[C]O.[H][H] | 387 ± 3 | +259 ± 3 |

C=CC(F)C=S.CC1=CCC1S

| product | barrier (kJ/mol) | reaction energy (kJ/mol) |
|---|---|---|
| C=C[C@@H](F)[C@@H](S)[C@H]1C[C@@H](S)C1=C | 74 ± 4 | -105 ± 4 |
| C=C[C@@H](F)CS[C@]1(C)C=C[C@H]1S | 82 ± 4 | -94 ± 4 |
| C[C@@H]1[C@@H](C/C=C(\F)C=S)C[C@@H]1S | 130 ± 4 | -136 ± 4 |
| CC1=C(S)C[C@@H]1[C@H](C)[C@H](F)C=S | 133 ± 4 | -127 ± 4 |
| CC1=C(S)C[C@@H]1CC[C@H](F)C=S | 137 ± 4 | -124 ± 4 |
| C[C@@]1(CC[C@@H](F)C=S)C=C[C@H]1S | 147 ± 4 | -99 ± 4 |
| C=C1[C@@H](CC[C@H](F)C=S)C[C@@H]1S | 150 ± 4 | -110 ± 4 |

OC1=CC2C=CC(=N1)S2

| product | barrier (kJ/mol) | reaction energy (kJ/mol) |
|---|---|---|
| Oc1ccccc(=S)n1 | 35 ± 3 | -235 ± 3 |
| OC1=NC2=C[C@@H]3[C@H](S2)[C@H]13 | 42 ± 3 | +14 ± 3 |
| OC1=NC2(C=C2)SC=C1 | 151 ± 3 | -65 ± 3 |

CCC1SC1=C=NC(F)=C=S

| product | barrier (kJ/mol) | reaction energy (kJ/mol) |
|---|---|---|
| CC/C=C1/S/C1=N\C(F)=C=S | 121 ± 9 | -38 ± 3 |
| CCC1C#CN=C(F)C(=S)S1 | 131 ± 3 | -29 ± 3 |

CC[C@@H](N)[C@H](CC)[C@](C)(N)O

| product | barrier (kJ/mol) | reaction energy (kJ/mol) |
|---|---|---|
| CC[C@@H](N)[C@H](CC)C(C)=O.N | 181 ± 3 | +34 ± 3 |
| CC[C@@H](N)[C@H](CC)C(C)=N.O | 226 ± 3 | +56 ± 3 |
| CC(=N)O.CCCC(N)CC | 410 ± 3 | +41 ± 3 |
| CCC=N.CCCC(C)(N)O | 448 ± 3 | +78 ± 3 |

O=[N+]([O-])[C@@H]1[C@@H]2CCC[C@@H]21

| product | barrier (kJ/mol) | reaction energy (kJ/mol) |
|---|---|---|
| O=NOC1C=CCCC1 | 207 ± 3 | -50 ± 3 |
| [O-][N+]1=C[C@@H]2CCC[C@@H]2O1 | 225 ± 9 | -31 ± 3 |
| [O-]/[N+](O)=C\C1C=CCC1 | 245 ± 9 | +17 ± 3 |

C[C@@H]1C(=O)OC(=O)[C@@H](Br)[C@H]1O

| product | barrier (kJ/mol) | reaction energy (kJ/mol) |
|---|---|---|
| CC(C=O)C(=O)O/C(O)=C/Br | 205 ± 3 | +120 ± 3 |
| C/C=C(/O)OC(=O)C(Br)C=O | 208 ± 3 | +121 ± 3 |
| C[C@H](C(=O)O)[C@@H]1OC(=O)[C@H]1Br | 222 ± 3 | +14 ± 3 |
| CC(=C=O)[C@H](O)[C@H](Br)C(=O)O | 243 ± 3 | +87 ± 3 |
| CC1=CC(Br)C(=O)OC1=O.O | 259 ± 3 | +34 ± 3 |
| C[C@@H]1C(=O)O[C@@]2(O)O[C@@H]1[C@@H]2Br | 272 ± 3 | +75 ± 3 |
| C[C@H](C(=O)O)[C@H](O)C(Br)=C=O | 281 ± 3 | +100 ± 3 |
| CC1=C(O)OC(=O)[C@@H](Br)[C@H]1O | 313 ± 3 | +74 ± 3 |

CCOSC(=O)NSCl

| product | barrier (kJ/mol) | reaction energy (kJ/mol) |
|---|---|---|
| CCOS/C(O)=N\SCl | 197 ± 3 | +74 ± 3 |
| CCOSC(=O)[NH+]=S.[Cl-] | 247 ± 9 | +218 ± 9 |
| CC=O.OC(=S)NSCl | 248 ± 3 | +34 ± 3 |
| C=C.O=C(NSCl)SO | 260 ± 3 | +90 ± 3 |
| CCOS.O=C=NSCl | 310 ± 3 | +133 ± 3 |

C#CP(N)CN.CC(=N)C(O)P

| product | barrier (kJ/mol) | reaction energy (kJ/mol) |
|---|---|---|
| C=C(PC(O)C(C)=N)P(N)CN | 194 ± 4 | -136 ± 4 |
| C.C#CP(CN)NC(=N)C(O)P | 357 ± 4 | -17 ± 4 |

C=CC(P)C#N.NCC(O)(F)S

| product | barrier (kJ/mol) | reaction energy (kJ/mol) |
|---|---|---|
| C=C[C@@H](P)C(=N)S[C@](O)(F)CN | 190 ± 4 | -26 ± 4 |

CC(CN)CCSCCN

| product | barrier (kJ/mol) | reaction energy (kJ/mol) |
|---|---|---|
| C=CSCCC(C)CN.N | 276 ± 3 | +61 ± 3 |
| C=CCN.CCSCCN | 478 ± 3 | +107 ± 3 |

C/C(=C\N)[C@@]1(C)N[C@@H]1C

| product | barrier (kJ/mol) | reaction energy (kJ/mol) |
|---|---|---|
| CC(=N)/C(C)=C(/C)CN | 229 ± 9 | -50 ± 3 |
| C/C(N)=C(C)/C(C)=C/N | 266 ± 9 | -57 ± 3 |
| C=C(/C(C)=C/N)C(C)N | 276 ± 3 | -38 ± 3 |
| C=CC(C)(N)/C(C)=C/N | 296 ± 3 | -26 ± 3 |